Loss of methane, calculated reaction energy and barrier (gas phase, electronic energies; products apart; closed-shell steps only; ±0.6 kcal/mol)

reaction energy, barrier in kcal/mol
COC(C)(P)CC(C)(C)N → C.COC(C)(P)/C=C(/C)N: 11.1, 99.9
C[BH2-]OC(=[OH+])CC → BO/C(O)=C\C.C: 13.3, 54.4
COB/C(C)=C(\C)O → C.COBC(C)=C=O: 10.1, 89.3
CCC1=C(O)CN1 → C.C=C1NCC1=O: 1.6, 75.2
C/C(O)=C(\C)N(C)CCCl → C.CC(=O)/C(C)=N\CCCl: 2.9, 78.2
C[C@@]1(O)CC(S)=C[C@]1(C)CO → C.CC1(O)C=C(S)C=C1CO: 22.2, 82.2